Lowest calculated barriers found (electronic energies, gas phase; relative to separate molecules; products apart, ions in contact)

Reactant: C[C@H](N=O)[C@@](O)(Br)/C(N)=C/N
Product: CC(N=O)/C(O)=C(\N)C=[NH2+].[Br-]
Barrier: 15 ± 1 kcal/mol
Reaction energy: 0 ± 1 kcal/mol

Reactant: C[C@H](N=O)[C@@](O)(Br)/C(N)=C/N
Product: C/C=[NH+]\[O-].N/C=C(\N)C(=O)Br
Barrier: 34 ± 1 kcal/mol
Reaction energy: -5 ± 1 kcal/mol

Reactant: C[C@H](N=O)[C@@](O)(Br)/C(N)=C/N
Product: C[C@@H]1NO[C@H](N)C(=N)[C@]1(O)Br
Barrier: 35 ± 1 kcal/mol
Reaction energy: -17 ± 1 kcal/mol


Reactant: NC(O)OCO
Product: N.O=COCO
Barrier: 40 ± 1 kcal/mol
Reaction energy: -1 ± 1 kcal/mol

Reactant: NC(O)OCO
Product: N=CO.OCO
Barrier: 49 ± 1 kcal/mol
Reaction energy: 11 ± 1 kcal/mol

Reactant: NC(O)OCO
Product: C=O.NC(O)O
Barrier: 50 ± 1 kcal/mol
Reaction energy: 16 ± 1 kcal/mol

Reactant: NC(O)OCO
Product: N=COCO.O
Barrier: 52 ± 1 kcal/mol
Reaction energy: 7 ± 1 kcal/mol


Reactant: CO[C@]1(C)O[C@@]1(O)C=S
Product: CC(=O)C(=O)C=S.CO
Barrier: 25 ± 1 kcal/mol
Reaction energy: 0 ± 1 kcal/mol

Reactant: CO[C@]1(C)O[C@@]1(O)C=S
Product: C=C(OC)O/C(O)=C\S
Barrier: 37 ± 1 kcal/mol
Reaction energy: 1 ± 1 kcal/mol

Reactant: CO[C@]1(C)O[C@@]1(O)C=S
Product: COC(C)(O)C(=O)C=S
Barrier: 37 ± 1 kcal/mol
Reaction energy: -15 ± 1 kcal/mol


Reactant: O=C1CN[C@H](F)[C@@H]1S
Product: O[C@@]12CN[C@H](F)[C@@H]1S2
Barrier: 39 ± 1 kcal/mol
Reaction energy: 12 ± 1 kcal/mol

Reactant: O=C1CN[C@H](F)[C@@H]1S
Product: O/C(=C/S)C/N=C\F
Barrier: 70 ± 1 kcal/mol
Reaction energy: 19 ± 1 kcal/mol

Reactant: O=C1CN[C@H](F)[C@@H]1S
Product: O=CCN/C(F)=C\S
Barrier: 74 ± 1 kcal/mol
Reaction energy: 20 ± 1 kcal/mol

Reactant: O=C1CN[C@H](F)[C@@H]1S
Product: OC1=CN[C@H](F)[C@@H]1S
Barrier: 82 ± 1 kcal/mol
Reaction energy: 9 ± 1 kcal/mol

Reactant: O=C1CN[C@H](F)[C@@H]1S
Product: O[C@@]12CN1[C@H](F)[C@@H]2S
Barrier: 87 ± 1 kcal/mol
Reaction energy: 42 ± 1 kcal/mol


Reactant: COCC(C)(S)C(C)=C=N
Product: COC[C@]1(C)S[C@@]1(C)[C]N
Barrier: 33 ± 1 kcal/mol
Reaction energy: 18 ± 1 kcal/mol

Reactant: COCC(C)(S)C(C)=C=N
Product: COC[C@](C)(S)[C@@H](C)C#N
Barrier: 65 ± 1 kcal/mol
Reaction energy: -27 ± 1 kcal/mol

Reactant: COCC(C)(S)C(C)=C=N
Product: CC=C=N.CO/C=C(/C)S
Barrier: 81 ± 2 kcal/mol
Reaction energy: 21 ± 1 kcal/mol

Reactant: COCC(C)(S)C(C)=C=N
Product: COC/C(S)=C(\C)C(C)=N
Barrier: 89 ± 1 kcal/mol
Reaction energy: -10 ± 1 kcal/mol

Reactant: COCC(C)(S)C(C)=C=N
Product: CC(=S)C(C)=C=N.COC
Barrier: 98 ± 1 kcal/mol
Reaction energy: 14 ± 1 kcal/mol


Reactant: C=CSC(F)F.Cc1cnncn1
Product: C[C@]12C=NN(C=N1)[C@H](SC(F)F)C2
Barrier: 24 ± 1 kcal/mol
Reaction energy: -7 ± 1 kcal/mol

Reactant: C=CSC(F)F.Cc1cnncn1
Product: CC1=CN2N=CN1CC2SC(F)F
Barrier: 41 ± 1 kcal/mol
Reaction energy: 12 ± 1 kcal/mol

Reactant: C=CSC(F)F.Cc1cnncn1
Product: CC1=NC(/C=C\SC(F)F)N=NC1
Barrier: 41 ± 1 kcal/mol
Reaction energy: 1 ± 1 kcal/mol

Reactant: C=CSC(F)F.Cc1cnncn1
Product: C=CSC(F)(F)N1C=NC(C)C=N1
Barrier: 73 ± 1 kcal/mol
Reaction energy: -7 ± 1 kcal/mol